Isomers by computed energy, kcal/mol (gas phase, electronic energies; best shapes found; machine-learned potential, ±0.6 kcal/mol)

C[C@@H](S)[C@@H]1NC(=O)CO1  0.0
C[C@H]1SC(=O)CO[C@H]1N  4.7
C/C(=C/N)SC(=O)CO  11.4
C[C@H]1S[C@]2(O)CO[C@H]1N2  11.5
CC(C=N)SC(=O)CO  14.8
C=CC(N)OCC(=O)S  25.9
C=CC(N)OCC(O)=S  28.6
CC(=S)C(N)OCC=O  31.6
C[C@@H](S)[C@H](N)OC=C=O  40.1